Isomers, calculated energies in kcal/mol (electronic energies, gas phase; best shapes found)

isomer,energy
O=C=CC1=C(S)C1,0.0
C=C([S-])C(=C)C#[O+],2.2 ± 2.1
O=C1CC12CC2=S,13.5 ± 0.5

---

isomer,energy
C=C/C(=C/C=O)C(C)=O,0.0
CC(=O)C1=CCC1C=O,6.4 ± 0.4
CC(=O)[C@]12C=C[C@H]1[C@H]2O,33.8 ± 0.4
CC1=C2[C@H]3C[C@@H]2[C@@H](O1)O3,60.7 ± 0.4